[2+2] cycloaddition: 5 computed examples (electronic energies, gas phase; relative to separate molecules; closed-shell steps only; from a machine-learned potential)

(barrier, reaction energy; kcal/mol)
FC1ONC1=S.N=C=CC(S)Br → N=C1S[C@]2(NO[C@H]2F)[C@H]1[C@H](S)Br: 18.4 ± 0.8, -36.4 ± 0.8
BO.C=C(C)CO → CC1(CO)C[BH2-][OH+]1: 30.2 ± 0.5, 14.6 ± 0.5
C#CCO.CC(=O)O → CC1(O)OC=C1CO: 56.7 ± 0.3, 0.4 ± 0.3
C=CCCO.O=CO → OCC[C@H]1CO[C@H]1O: 62.0 ± 0.3, 7.3 ± 0.3
BO.C=CCO → OCC1C[BH2-][OH+]1: 36.3 ± 0.4, 14.5 ± 0.4